[R]C=N with methylamine (addition): calculated barriers against R (electronic energies, gas phase; relative to separate molecules; lowest routes found; ±0.5 kcal/mol)

R = cyclobutyl: CN.N=CC1CCC1 → CNC(N)C1CCC1

barrier, kcal/mol
CN.N=CC(N)=O → CNC(N)C(N)=O: 33
CN.N=CC(F)F → CNC(N)C(F)F: 34
C=N.CN → CNCN: 37
CN.CP(C)C=N → CNC(N)P(C)C: 38
CN.N=CCF → CNC(N)CF: 38
CC(=O)C=N.CN → CNC(N)C(C)=O: 38
CN.N=CC1CCC1 → CNC(N)C1CCC1: 40
C=C(C)C=N.CN → C=C(C)C(N)NC: 42